Calculated barriers (gas phase, electronic energies; relative to separate molecules; machine-learned potential)

reaction, barrier (kJ/mol)
S=C=C1C=C(Br)CO1 -> C=C(Br)/C=C(\[O-])C#[S+] | 168 ± 9
S=C=C1C=C(Br)CO1 -> S=Cc1cc(Br)co1 | 272 ± 2
S=C=C1C=C(Br)CO1 -> O=CC(Br)C=C=C=S | 296 ± 9
CCC1(C)C(=N)N1CO -> C=O.CCC1(C)N=C1N | 106 ± 3
CCC1(C)C(=N)N1CO -> C/C=C(/C)C(=N)NCO | 194 ± 3
CCC1(C)C(=N)N1CO -> C=C(CC)C(=N)NCO | 203 ± 3
CCC1(C)C(=N)N1CO -> C=NC(C)(CC)C(=N)O | 215 ± 3
C1=CCC=C1.CN(C)/C=C/C#N -> CN(C)[C@@H]1[C@@H](C#N)[C@H]2C=C[C@@H]1C2 | 107 ± 4
C=P.CC(=O)OC=C=O -> CC(=O)OC1CPC1=O | 50 ± 3
C=P.CC(=O)OC=C=O -> C=C(OC=C=O)OPC | 134 ± 3
C=P.CC(=O)OC=C=O -> C=PC(C)(O)OC=C=O | 209 ± 3
Br.CN(C)/C=C/c1ccncc1 -> CN(C)C(Br)Cc1ccncc1 | 14 ± 4
Br.CN(C)/C=C/c1ccncc1 -> CN(C)C(Br)/C=C1/C=CN=CC1 | 58 ± 4
Br.CN(C)/C=C/c1ccncc1 -> CN(C)C/C=C1/C=CN=CC1Br | 157 ± 4
Br.CN(C)/C=C/c1ccncc1 -> CN(C)/C=C/C1=CC=NCC1Br | 192 ± 4
Br.CN(C)/C=C/c1ccncc1 -> CN(C)/C=C/[C@@H]1C=CN=C[C@H]1Br | 234 ± 4
F.O=C=COc1ccccc1 -> O=C(F)COc1ccccc1 | 109 ± 3
F.O=C=COc1ccccc1 -> O/C(F)=C\Oc1ccccc1 | 160 ± 3
F.O=C=COc1ccccc1 -> O=C=COC1=CC(F)CC=C1 | 250 ± 3
F.O=C=COc1ccccc1 -> O=C=COC1=CC=CC(F)C1 | 252 ± 3
F.O=C=COc1ccccc1 -> O=C=COC1=CC=CCC1F | 266 ± 3